Lowest calculated barriers found (gas phase, no zero-point energy; products apart; from a machine-learned potential)

Reactant: CC1(C)CC1Cl
Product: C=CC(C)(C)Cl
Barrier: 2.10 ± 0.02 eV
Reaction energy: -0.35 ± 0.02 eV

Reactant: CC1(C)CC1Cl
Product: C=C(C)CCCl
Barrier: 2.99 ± 0.02 eV
Reaction energy: -0.29 ± 0.02 eV

Reactant: CC1(C)CC1Cl
Product: C=C(Cl)C(C)C
Barrier: 3.06 ± 0.09 eV
Reaction energy: -0.34 ± 0.02 eV

Reactant: CC1(C)CC1Cl
Product: CC1(C)C=C1.Cl
Barrier: 3.43 ± 0.02 eV
Reaction energy: 1.90 ± 0.02 eV

Reactant: CC1(C)CC1Cl
Product: C[C@H]1C[C@]1(C)Cl
Barrier: 3.94 ± 0.02 eV
Reaction energy: -0.02 ± 0.02 eV